Calculated relative energies of isomers, eV (gas phase, no zero-point energy; best shapes found; from a machine-learned potential)

CC1(Br)CCBO1  0.00
CC1=[O+][BH-](Br)CC1  0.06 ± 0.02
C/C(Br)=C/CBO  0.38 ± 0.02
C=C(Br)CCBO  0.57 ± 0.02

COC(=C=S)OC=O  0.00
COC#CSOC=O  0.90 ± 0.02
C=[O+]/C(=C/[S-])OC=O  1.00 ± 0.09
CO/C(=C\[S-])OC#[O+]  1.31 ± 0.09

BC1(O)CCC(=C)C1=O  0.00
BC(=O)C(=O)C(=C)CC  0.56 ± 0.03
B[C@@]12CC[C@@](C)(O1)C2=O  0.67 ± 0.03
[BH2-]=C1CCC(=C)C(=O)[OH+]1  1.73 ± 0.03

CC(=O)[C@H](C)[C@](C)(F)CF  0.00
C=C[C@](C)(O)[C@](C)(F)CF  0.66 ± 0.03
C=C([C@H](C)O)[C@](C)(F)CF  0.72 ± 0.03
C[C@@H]1O[C@]1(C)[C@](C)(F)CF  1.05 ± 0.03

C[C@@]1(F)S[C@@]1(Cl)Br  0.00
CS/C(Br)=C(\F)Cl  0.18 ± 0.02
CS/C(F)=C(/Cl)Br  0.25 ± 0.02

O=C1C[C@@H](O)C[C@@H]1F  0.00
CC(=O)C(F)CC=O  0.12 ± 0.02
C[C@@]1(O)OC=C[C@@H]1F  0.21 ± 0.02
C=C1O[C@@H](O)C[C@@H]1F  0.37 ± 0.02
CC(=O)C(F)/C=C/O  0.53 ± 0.02
C/C(O)=C(\F)CC=O  0.62 ± 0.02
C=C(O)C(F)CC=O  0.62 ± 0.02

C/C(Cl)=C1\CC=CC[SiH]1C  0.00
C#CC(C)(Cl)[SiH]1CCCC1  1.03 ± 0.03
C#C[C@@](C)(Cl)[Si@H](C)CC=C  1.55 ± 0.03

C/C=C1/OCN=C(C)C1S  0.00
C=C1NCO[C@@]2(CC)S[C@@H]12  0.02 ± 0.03
C=NC(=C)C(S)C(=O)CC  0.18 ± 0.03
C=C1NCO/C(=C/C)C1S  0.26 ± 0.03
C=NC(=C)C(S)/C(O)=C\C  0.66 ± 0.03
C=C(C=S)NCO/C=C/C  0.97 ± 0.03

O=C1NCC(=S)C(=C=NF)N1  0.00
N#C/C(F)=C1/CNC2(NO2)S1  0.34 ± 0.03
O=C1NCC(=C=C=NF)SN1  1.03 ± 0.03
NOC1=NCC(=C=C=NF)S1  2.94 ± 0.03
[O-]NC1=[NH+]CC(=C=C=NF)S1  3.34 ± 0.03
FN=C=C=C1CNC2(NO2)S1  3.63 ± 0.03

OC[C@@H]1N[C@]1(Cl)CS  0.00
C=CC(Cl)(CS)NO  0.88 ± 0.02
C[C@@H]1N(O)[C@]1(Cl)CS  1.34 ± 0.03